Calculated relative energies of isomers, kcal/mol (gas phase, no zero-point energy; best shapes found; from a machine-learned potential, ±0.6 kcal/mol)

isomer,energy
COC(O)C(C)=S=N,0.0
CO[C@H]1ONS[C@@H]1C,5.2
CO/C=C(\C)SNO,19.6